Lowest calculated barriers found (gas phase, electronic energies; products apart; closed-shell steps only)

# CC1=C(Cl)N(S)SN1O
  Cc1ns[n+]([S-])c1Cl.O   activation energy 17.1 ± 0.6 kcal/mol, reaction energy -46.5 ± 0.6 kcal/mol  (loss of water)

# CC(C)C(C)(Br)PO
  Br.C/C(=P/O)C(C)C   activation energy 43.6 ± 0.6 kcal/mol, reaction energy +16.0 ± 0.6 kcal/mol  (loss of hydrogen bromide)
  Br.C/C(=P\O)C(C)C   activation energy 44.5 ± 0.6 kcal/mol, reaction energy +15.6 ± 0.6 kcal/mol  (loss of hydrogen bromide)
  Br.CC(C)=C(C)PO   activation energy 47.6 ± 0.6 kcal/mol, reaction energy +20.7 ± 0.6 kcal/mol  (loss of hydrogen bromide)
  Br.C=C(PO)C(C)C   activation energy 50.4 ± 0.6 kcal/mol, reaction energy +23.2 ± 0.6 kcal/mol  (loss of hydrogen bromide)
  CC(C)C(CBr)PO   activation energy 64.7 ± 0.6 kcal/mol, reaction energy +3.9 ± 0.6 kcal/mol
  CC(C)C(C)Br.O=P   activation energy 76.8 ± 0.6 kcal/mol, reaction energy +26.3 ± 0.6 kcal/mol

# CSC1(CO)CN1
  CS.OCC1=NC1   activation energy 66.7 ± 0.5 kcal/mol, reaction energy +32.4 ± 0.5 kcal/mol  (loss of methanethiol)
  C=O.CSC1CN1   activation energy 95.5 ± 0.5 kcal/mol, reaction energy +24.1 ± 0.5 kcal/mol  (loss of formaldehyde)
  CCC1(CO)NS1   activation energy 99.5 ± 2.1 kcal/mol, reaction energy -4.5 ± 0.5 kcal/mol